Computed reactions, easiest found (gas phase, electronic energies; reactants and products apart; closed-shell steps only; from a machine-learned potential)

reaction, barrier, reaction energy (kcal/mol)
C=C(F)C(=C)/C(C)=C\N -> C=C(F)/C(C)=C(\C)C=N | 30 ± 1 | 0 ± 1
C=C(F)C(=C)/C(C)=C\N -> CC1=CNCC(F)=C1C | 80 ± 1 | -13 ± 1
C[C@@H](C=O)[Si@@H](C)N=O -> C/C=C/O[SiH](C)N=O | 19 ± 2 | -14 ± 2
C[C@@H](C=O)[Si@@H](C)N=O -> CC(C=O)/[Si](C)=[NH+]/[O-] | 44 ± 2 | +5 ± 2
C[C@@H](C=O)[Si@@H](C)N=O -> C[C@H]1[C@@H](O)ON=[Si]1C | 48 ± 2 | +3 ± 2
C[C@@H](C=O)[Si@@H](C)N=O -> C/C(=C/O)[SiH](C)N=O | 62 ± 2 | +5 ± 2
C[C@@H](C=O)[Si@@H](C)N=O -> CC(C=O)/[Si](C)=N/O | 62 ± 2 | +2 ± 2
FC1CC(=S)O1.NC(F)C1=CN1 -> N[C@@H](F)[C@]1(S[C@@H]2C[C@@H](F)O2)C=N1 | 6 ± 1 | -43 ± 1
C=C1CC(C)CCC1(Br)Br -> C=CCCC(Br)(Br)C(=C)C | 63 ± 1 | +24 ± 1
C=C1CC(C)CCC1(Br)Br -> C=C(C)C(Br)(Br)C/C=C/C | 72 ± 1 | +22 ± 1
C=C1CC(C)CCC1(Br)Br -> C=CC(C)CC(C)=C(Br)Br | 74 ± 1 | +24 ± 1
C=C1CC(C)CCC1(Br)Br -> BrC1(Br)CC[C@@H]2CC[C@@H]1C2 | 119 ± 1 | +71 ± 1
CC1=CCCB1.NCCP -> C[C@@H]1BCC[C@H]1NCCP | 35 ± 1 | -9 ± 1
CC1=CCCB1.NCCP -> CC1=CCCB1C(P)CN.[H][H] | 37 ± 1 | +1 ± 1
CC1=CCCB1.NCCP -> CC1[BH-]2CCC1C(CP)[NH2+]2 | 72 ± 1 | -32 ± 1
CC(Br)N(C)C(=O)F -> C/C=[N+](/C)C([O-])(F)Br | 39 ± 1 | +33 ± 1
CC(Br)N(C)C(=O)F -> CN(CCBr)C(=O)F | 64 ± 1 | +2 ± 1
CC(Br)N(C)C(=O)F -> CO/C(F)=N/C(C)Br | 82 ± 1 | +24 ± 1
CC(Br)N(C)C(=O)F -> C/N=C(\F)OC(C)Br | 84 ± 1 | +24 ± 1
CC(Br)N(C)C(=O)F -> C=CNC.O=C(F)Br | 88 ± 1 | +39 ± 1